Isomers, calculated energies in kJ/mol (electronic energies, gas phase; best shapes found)

C=N[C@]1(N)S[C@@]1(CC)OC < C=NC(N)(S)/C(=C/C)OC < C=C[C@]1(OC)N(C)[C@@]1(N)S < C=[NH+]C(N)([S-])/C(=C/C)OC
0, 35 ± 3, 92 ± 3, 99 ± 3

CN/C(=N\O)C1CCSC1 < C=C1CCSC1(NC)NO < C=C(CCS)/C(=N/O)NC < CN/C(NO)=C1\CCSC1
0, 56 ± 3, 60 ± 3, 63 ± 3

CCCOC(=O)C(C)C < CCCOC(C)C(C)=O < CCCOC(C)(C)C=O < C[C@H]1CO[C@@H]1C(C)(C)O ≈ C=C(C)C(O)OCCC < CCCOC1OC1(C)C < CCCO[C]C(C)(C)O
0, 88 ± 2, 101 ± 2, 119 ± 2, 119 ± 2, 154 ± 2, 295 ± 2

COCC1(O)CCCC1 < COC1(CO)CCCC1 ≈ COC[C@H]1CCC[C@H]1O < CCCCC(=O)COC
0, 10 ± 2, 10 ± 2, 24 ± 2

C/C=C(/N)C(F)OC < COCC(=N)C(C)F < CO/C=C(/N)C(C)F
0, 3 ± 2, 19 ± 2

O=C(CC1NC1=O)C(F)=S < N=C1OC1CC(=O)C(F)=S < O=C1NO[C@]2(C(F)=S)C[C@H]12 < OC1=NO[C@]2(C(F)=S)C[C@H]12 < O=NC(=O)C1C/C1=C(\F)S < OC1=C2CC2(C(F)=S)ON1
0, 14 ± 3, 55 ± 3, 66 ± 3, 232 ± 9, 276 ± 3

Cc1c(O)cc(CN)nc1O < Cc1c(O)[nH]c(CN)cc1=O < CC1=C([O-])CC(CN)=[NH+]C1=O < CC1=C([O-])C=C(CN)[NH2+]C1=O < Cc1c([O-])cc(CN)nc1[OH2+]
0, 22 ± 3, 107 ± 3, 155 ± 3, 271 ± 3

C#CC(=O)CCNC(C)=N < C#CC1(ON)CCN=C1C < C#C[C@]12CCN[C@@]1(C)NO2 < C=C=C1CCNC(=C)NO1
0, 178 ± 3, 202 ± 3, 220 ± 3

CCC(C)(C)N(C)C=O < C[C@H]1CN(C)CO[C@H]1C < CC1OCN(C)C1(C)C < C=NC(C)(C)C(C)OC < C=CC(C)(C)N(C)CO < C=C(C)C(C)OCNC < [CH]N(C)C(C)(C)C(C)O
0, 59 ± 3, 65 ± 3, 122 ± 3, 128 ± 3, 135 ± 3, 225 ± 3

COC(Cl)COC(N)=O < COCC(Cl)OC(N)=O < COC(Cl)COC(=N)O
0, 18 ± 3, 89 ± 3